Substituent effects on [R]C=CC(=O)OC with water (addition), calculated (gas phase, electronic energies; relative to separate molecules; lowest routes found; machine-learned potential, ±0.4 kcal/mol)

R = aminomethyl: COC(=O)/C=C/CN.O → COC(=O)CC(O)CN

| R | barrier (kcal/mol) | reaction energy (kcal/mol) |
|---|---|---|
| chloromethyl | 48.0 | -16.3 |
| aminomethyl | 48.1 | -14.4 |
| oxiranyl | 48.4 | -14.1 |
| allyl | 48.5 | -14.9 |
| cyclobutyl | 48.9 | -14.3 |
| methyl | 49.6 | -14.3 |
| 2-oxopropyl | 49.7 | -15.6 |
| carboxymethyl | 50.4 | -13.9 |
| carboxy | 53.1 | -14.8 |